[1,3] hydrogen shift, calculated barrier and reaction energy (gas phase, electronic energies; closed-shell steps only; machine-learned potential, ±0.6 kcal/mol)

(barrier, reaction energy; kcal/mol)
[BH3-]O/C(=[O+]\C)C1CS1 → BO[C@H](OC)[C@@H]1CS1: 16.5, -23.0
NC(=O)N1CC1 → N=C([O-])[NH+]1CC1: 44.5, 24.9
NC(=O)N1CC1c1cccs1 → N=C([O-])[NH+]1CC1c1cccs1: 45.9, 25.7
CC(=O)NC1CN1F → C/C(O)=N\C1CN1F: 47.0, 11.2
NC(=O)N1CC1c1cccs1 → N=C(O)N1CC1c1cccs1: 49.6, 16.1
CN[C@]1(C)O[C@@H](N=O)C1=O → CNC1(C)O/C(=N/O)C1=O: 52.6, -14.9
CC(=O)CN1CC1S(C)(=O)=O → C=S(=O)(O)C1CN1CC(C)=O: 65.0, 44.3
CC(=O)C(CN)CBr → C/C(O)=C(\CN)CBr: 68.6, 8.4
CC(=O)CN1CC1CN → C=C(O)CN1CC1CN: 73.5, 9.3
O=C(O)CN1CC1 → OC(O)=CN1CC1: 74.8, 20.9